Ring closure (ring of 5), calculated (electronic energies, gas phase; closed-shell steps only; from a machine-learned potential)

reaction energy, barrier in kcal/mol
- C=NC(=C)NC=C=N → C=NC1=[NH+][CH-]C(=N)C1: -15.7 ± 2.1, 22.5 ± 0.6
- C=CC(=S)C(=O)O → [OH+]=C1OCC=C1[S-]: +9.9 ± 0.5, 30.6 ± 0.5
- CC(CNN)C(N)=C=O → C[C@@H]1CN[NH2+][C@]1(N)[C-]=O: +27.8 ± 0.6, 38.3 ± 0.7
- C=NC(=C)NC=C=N → C=C1[N-]CC(C#[NH+])N1: +22.0 ± 2.1, 39.4 ± 2.1
- C#CN/C(C)=C(\F)CC → CCC1(F)C=[C-][NH+]=C1C: +14.8 ± 0.6, 54.6 ± 0.7
- C=C=C=NC#CBr → C=C1C#[N+][C-]=C1Br: +18.8 ± 0.7, 58.1 ± 2.1